Substituent effects on [R]C(CC#N)OC(C)=O (loss of ketene), computed (gas phase, electronic energies; products apart; closed-shell steps only; lowest routes found; from a machine-learned potential, ±0.03 eV)

R = hydroxymethyl: CC(=O)OC(CO)CC#N → C=C=O.N#CCC(O)CO

| R | barrier (eV) | reaction energy (eV) |
|---|---|---|
| fluoro | 2.98 | 1.55 |
| H | 3.33 | 1.72 |
| hydroxymethyl | 3.35 | 1.66 |
| aminomethyl | 3.37 | 1.65 |
| isopropyl | 3.42 | 1.74 |